Calculated barriers (gas phase, electronic energies; closed-shell steps only; machine-learned potential)

{"reactant": "CC1(C)[C@H]2C[C@@H]1C2=S", "reactions_kj_mol": [{"product": "CC(C)=CCC=C=S", "barrier": 102, "error": 2}, {"product": "CC1(C)[C@H]2C(=S)C[C@H]21", "barrier": 128, "error": 2}]}
{"reactant": "OC1=C(Cl)CC1", "reactions_kj_mol": [{"product": "C=C(O)C(=C)Cl", "barrier": 153, "error": 2, "type": "ring opening"}, {"product": "Cl.O=C=C1CC1", "barrier": 273, "error": 2, "type": "loss of hydrogen chloride"}, {"product": "O=C1CCC1Cl", "barrier": 291, "error": 2}, {"product": "CCC(Cl)=C=O", "barrier": 327, "error": 2}, {"product": "O=C1CC=C1Cl.[H][H]", "barrier": 394, "error": 2, "type": "loss of hydrogen"}]}
{"reactant": "CC1=CC(NPCO)=CON1", "reactions_kj_mol": [{"product": "CC(=N)/C=C(\\C=O)NPCO", "barrier": 69, "error": 3, "type": "ring opening"}, {"product": "CC1=NO[C@H]2[C@H](NPCO)[C@@H]12", "barrier": 205, "error": 3}]}
{"reactant": "CS(=O)(=[OH+])/C(CC(N)=O)=N\\O", "reactions_kj_mol": [{"product": "CS(=O)(=[OH+])/C(CC(=N)O)=N\\O", "barrier": 225, "error": 3, "type": "[1,3] hydrogen shift"}]}
{"reactant": "CN1CN2SC[C@H]1[C@]2(O)[SiH3]", "reactions_kj_mol": [{"product": "C=CN(C)C/[N+]([S-])=C(/O)[SiH3]", "barrier": 161, "error": 3}]}
{"reactant": "COC(=O)NC#CO", "reactions_kj_mol": [{"product": "COC(=O)[NH+]=C=C[O-]", "barrier": 238, "error": 2, "type": "[1,2] hydrogen shift"}, {"product": "COc1ncc(O)o1", "barrier": 318, "error": 2}]}
{"reactant": "O=C=C=C(CF)/C(CO)=N\\O", "reactions_kj_mol": [{"product": "O=C=C/C(CF)=C(/CO)N=O", "barrier": 29, "error": 3, "type": "[1,5] hydrogen shift"}, {"product": "O=CC1=C(CF)C1(CO)N=O", "barrier": 289, "error": 9}]}
{"reactant": "CC1(C)CC1(O)N=O", "reactions_kj_mol": [{"product": "CC1(C)CC(=O)N1O", "barrier": 61, "error": 2}, {"product": "C=C(C)C/C(O)=N\\O", "barrier": 83, "error": 2}, {"product": "CC(C)=C/C(O)=[NH+]/[O-]", "barrier": 267, "error": 2}]}